Calculated start, saddle point and product (electronic energies, gas phase; ±0.7 kcal/mol)

C=NC1NC(C)=C(C)SS1 → C=N/C=N/C(C)=C(/C)SS

20
reactant, positions in Å
C 2.725 2.730 0.667
N 1.546 2.301 0.850
C 1.282 0.958 0.394
N -0.053 0.930 -0.098
C -0.788 -0.248 -0.271
C -2.175 0.041 -0.766
C -0.331 -1.500 -0.053
C -1.089 -2.756 -0.380
S 1.233 -1.850 0.682
S 1.503 -0.199 1.842
H 3.504 2.141 0.179
H 2.977 3.725 1.015
H 1.986 0.594 -0.357
H -0.594 1.687 0.297
H -2.825 -0.823 -0.685
H -2.154 0.374 -1.803
H -2.617 0.844 -0.173
H -0.404 -3.521 -0.751
H -1.836 -2.591 -1.152
H -1.578 -3.163 0.506

20
transition state, 38.1 kcal/mol above the reactant
C 2.802 2.529 -0.013
N 1.541 2.494 0.180
C 0.892 1.359 -0.252
N -0.168 0.970 0.351
C -0.857 -0.233 -0.021
C -2.213 0.008 -0.605
C -0.250 -1.415 0.234
C -0.797 -2.709 -0.299
S 1.131 -1.623 1.271
S 1.164 -0.099 2.631
H 3.360 1.699 -0.446
H 3.344 3.413 0.296
H 1.242 0.763 -1.090
H -0.394 1.451 1.226
H -2.725 -0.934 -0.773
H -2.163 0.549 -1.552
H -2.827 0.599 0.079
H 0.018 -3.422 -0.421
H -1.291 -2.581 -1.260
H -1.502 -3.143 0.410

20
product, 14.2 kcal/mol relative to the reactant
C 2.234 2.752 0.440
N 1.657 2.573 -0.678
C 0.942 1.384 -0.840
N -0.007 1.051 -0.065
C -0.682 -0.156 -0.344
C -2.052 0.074 -0.906
C -0.163 -1.353 -0.004
C -0.854 -2.679 -0.121
S 1.443 -1.408 0.755
S 1.001 -0.867 2.689
H 2.224 2.002 1.230
H 2.764 3.682 0.611
H 1.235 0.801 -1.714
H 0.815 0.445 2.457
H -2.612 -0.845 -1.039
H -1.975 0.582 -1.868
H -2.605 0.733 -0.236
H -0.207 -3.395 -0.626
H -1.788 -2.620 -0.669
H -1.059 -3.079 0.875

Bond lengths, start to saddle to product (Å; atoms in order): C3–S10 1.87, 3.24, 4.19; N4–H14 1.01, 1.02, 2.72; S10–H14 3.22, 2.61, 1.35